Computed reactions and barriers (gas phase, electronic energies; products apart; closed-shell steps only; machine-learned potential)

CP(C)C(C=[CH2:1])=[CH2:2] → CP(C)C1=C[CH2:1][CH2:2]1 (ring closure (ring of 4)): formed C1–C2; ΔE 34 ± 2 kJ/mol; Ea = 180 ± 2 kJ/mol

C=C[C:1](P(C)[CH3:3])=[CH2:2] → C=C[C:1]1([CH3:2])P(C)[CH2:3]1 (rearrangement): broken C3–H4; formed C1–C3, C2–H4; ΔE 10 ± 2 kJ/mol; Ea = 293 ± 9 kJ/mol

C=CC(P(C)[CH3:2])=[CH2:1] → C=CC(=P(C)=[CH2:2])[CH3:1] ([1,4] hydrogen shift): broken C2–H3; formed C1–H3; ΔE 131 ± 2 kJ/mol; Ea = 298 ± 9 kJ/mol

C=C(P(C)[CH3:3])[CH:1]=[CH2:2] → C=C1P(C)[CH2:3][CH2:2][CH2:1]1 (rearrangement): broken C3–H4; formed C1–H4, C2–C3; ΔE -62 ± 2 kJ/mol; Ea = 398 ± 2 kJ/mol

* * *

CSC(C=[CH2:2])=[CH2:1] → CSC1=C[CH2:2][CH2:1]1 (ring closure (ring of 4)): formed C1–C2; ΔE 32 ± 2 kJ/mol; Ea = 182 ± 2 kJ/mol

C=C(S[CH3:3])[CH:1]=[CH2:2] → C=C1S[CH2:3][CH2:2][CH2:1]1 (rearrangement): broken C3–H4; formed C1–H4, C2–C3; ΔE -75 ± 2 kJ/mol; Ea = 397 ± 2 kJ/mol

* * *

[SiH3]C(/C=[CH:2]/Cl)=[CH2:1] → [SiH3]C1=C[CH:2](Cl)[CH2:1]1 (ring closure (ring of 4)): formed C1–C2; ΔE 32 ± 2 kJ/mol; Ea = 166 ± 2 kJ/mol

Cl/[CH:3]=C/[C:2](=[CH2:1])[SiH3:4] → Cl[CH2:3]C=[C:2]=[CH:1][SiH3:4] (rearrangement): broken C1–H5, C2–Si4; formed C1–Si4, C3–H5; ΔE 45 ± 2 kJ/mol; Ea = 320 ± 9 kJ/mol

C=C([SiH3])/[CH:1]=[CH:2]/[Cl:3] → C=C([SiH3])[C:1]#[CH:2].[ClH:3] (loss of hydrogen chloride): broken C1–H4, C2–Cl3; formed Cl3–H4; ΔE 127 ± 2 kJ/mol; Ea = 322 ± 2 kJ/mol

* * *

O=C(O)C/[CH:2]=C\C(C[CH:3]=[CH2:4])=[CH2:1] → O=C(O)C[CH:2]1C=C2C[CH:3]([CH2:1]2)[CH2:4]1 (rearrangement): formed C1–C3, C2–C4; ΔE 148 ± 2 kJ/mol; Ea = 265 ± 2 kJ/mol

C=C[CH2:2]C(/C=C\C[C:3](O)=[O:4])=[CH2:1] → C=C/[CH:2]=C1\C=CC[CH:3](O)[O:4][CH2:1]1 (rearrangement): broken C2–H5; formed C1–O4, C3–H5; ΔE 51 ± 2 kJ/mol; Ea = 291 ± 2 kJ/mol

O=C(O)C/C=[CH:2]\C(C[CH:3]=[CH2:4])=[CH2:1] → O=C(O)CC=[C:2]=C1C[CH2:3][CH2:4][CH2:1]1 (rearrangement): broken C2–H5; formed C1–C4, C3–H5; ΔE -22 ± 2 kJ/mol; Ea = 321 ± 9 kJ/mol

* * *

ClC/[CH:2]=C/C(Br)=[CH2:1] → ClC[CH:2]1C=C(Br)[CH2:1]1 (ring closure (ring of 4)): formed C1–C2; ΔE 33 ± 2 kJ/mol; Ea = 182 ± 2 kJ/mol

BrC(/C=C/[CH2:2][Cl:3])=[CH2:1] → Br/C(=C/C=[CH2:2])[CH2:1][Cl:3] ([1,5] shift of a group): broken C2–Cl3; formed C1–Cl3; ΔE 6 ± 2 kJ/mol; Ea = 245 ± 2 kJ/mol

C=C(Br)/[CH:1]=[CH:2]/[CH2:3][Cl:4] → C=C(Br)[C@@H:1]1[C@@H:2]([Cl:4])[CH2:3]1 (rearrangement): broken C3–Cl4; formed C1–C3, C2–Cl4; ΔE 42 ± 2 kJ/mol; Ea = 249 ± 9 kJ/mol

C=[C:1](/C=C/[CH2:3]Cl)[Br:2] → C=[C:1]=C/C=[CH:3]/Cl.[BrH:2] (loss of hydrogen bromide): broken C1–Br2, C3–H4; formed Br2–H4; ΔE 132 ± 2 kJ/mol; Ea = 275 ± 2 kJ/mol

C=[C:1](/C=C/[CH2:3]Cl)[Br:2] → C=[C:1]=C/C=[CH:3]\Cl.[BrH:2] (loss of hydrogen bromide): broken C1–Br2, C3–H4; formed Br2–H4; ΔE 128 ± 2 kJ/mol; Ea = 275 ± 2 kJ/mol

Cl[CH2:2]/C=C/C(Br)=[CH2:1] → Cl/[CH:2]=C\C=C(\Br)[CH3:1] ([1,5] hydrogen shift): broken C2–H3; formed C1–H3; ΔE -10 ± 2 kJ/mol; Ea = 312 ± 2 kJ/mol

* * *

NC(/C=[CH:2]/C(F)(F)F)=[CH2:1] → NC1=C[CH:2](C(F)(F)F)[CH2:1]1 (ring closure (ring of 4)): formed C1–C2; ΔE 21 ± 3 kJ/mol; Ea = 181 ± 3 kJ/mol

FC(F)(F)/C=C/C(=[CH2:1])[NH2:2] → FC(F)(F)/C=C/C([CH3:1])=[NH:2] ([1,3] hydrogen shift): broken N2–H3; formed C1–H3; ΔE -9 ± 3 kJ/mol; Ea = 276 ± 3 kJ/mol

FC(F)(F)/[CH:3]=[CH:2]/C(=[CH2:1])[NH2:4] → FC(F)(F)[CH2:3][CH:2]1C(=[NH:4])[CH2:1]1 (rearrangement): broken N4–H5; formed C1–C2, C3–H5; ΔE 80 ± 3 kJ/mol; Ea = 299 ± 9 kJ/mol

C=C(N)/C=[CH:1]/[C:2](F)(F)[F:3] → C=C(N)C=[C:1]=[C:2](F)F.[FH:3] (loss of hydrogen fluoride): broken C1–H4, C2–F3; formed F3–H4; ΔE 196 ± 3 kJ/mol; Ea = 355 ± 3 kJ/mol

* * *

CC(/C=[CH:2]/B(O)O)=[CH2:1] → CC1=C[CH:2](B(O)O)[CH2:1]1 (ring closure (ring of 4)): formed C1–C2; ΔE 50 ± 2 kJ/mol; Ea = 200 ± 2 kJ/mol

C=C(C)/C=[CH:1]/[B:2](O)[OH:3] → C=C(C)C=[CH2:1].O[B:2]=[O:3] (fragmentation): broken C1–B2, O3–H4; formed C1–H4; ΔE 111 ± 2 kJ/mol; Ea = 288 ± 2 kJ/mol

CC(/C=[CH:2]/B(O)[OH:3])=[CH2:1] → CC(=C[CH:2]1B(O)[O:3]1)[CH3:1] (rearrangement): broken O3–H4; formed C1–H4, C2–O3; ΔE 141 ± 2 kJ/mol; Ea = 320 ± 3 kJ/mol

C=C(C)/[CH:1]=[CH:2]/B(O)[OH:3] → C=C(C)[CH2:1][CH:2]1B(O)[O:3]1 (rearrangement): broken O3–H4; formed C1–H4, C2–O3; ΔE 151 ± 2 kJ/mol; Ea = 330 ± 2 kJ/mol

* * *

C=C(/C=C/C#CC)S(=O)([CH3:1])=[O:2] → C=C(/C=C/C#CC)S(=O)(=[CH2:1])[OH:2] ([1,3] hydrogen shift): broken C1–H3; formed O2–H3; ΔE 198 ± 3 kJ/mol; Ea = 269 ± 3 kJ/mol

* * *

COCC(/C=[CH:2]/C#N)=[CH2:1] → COCC1=C[CH:2](C#N)[CH2:1]1 (ring closure (ring of 4)): formed C1–C2; ΔE 49 ± 3 kJ/mol; Ea = 188 ± 3 kJ/mol

N#C/C=C/C(=[CH2:1])[CH2:2][O:3][CH3:4] → N#C/C=C/C([CH3:1])=[CH2:2].[O:3]=[CH2:4] (loss of formaldehyde): broken C2–O3, C4–H5; formed C1–H5; ΔE 30 ± 3 kJ/mol; Ea = 204 ± 3 kJ/mol

CO[CH2:3]C(/C=[CH:2]/C#N)=[CH2:1] → CO[CH:3]1/C(=C\[CH2:2]C#N)[CH2:1]1 (rearrangement): broken C3–H4; formed C1–C3, C2–H4; ΔE 95 ± 3 kJ/mol; Ea = 299 ± 9 kJ/mol

C=C(/C=C/C#N)[CH2:1][O:2][CH3:3] → C=C(/C=C/C#N)[CH:1]=[O:2].[CH4:3] (loss of methane): broken C1–H4, O2–C3; formed C3–H4; ΔE -9 ± 3 kJ/mol; Ea = 376 ± 9 kJ/mol

* * *

C=CCC(/C=[CH:2]/[Si](C)(C)C)=[CH2:1] → C=CCC1=C[CH:2]([Si](C)(C)C)[CH2:1]1 (ring closure (ring of 4)): formed C1–C2; ΔE 41 ± 3 kJ/mol; Ea = 192 ± 3 kJ/mol

C[Si](C)(C)/C=[CH:2]/C(C[CH:3]=[CH2:4])=[CH2:1] → C[Si](C)(C)C=[C:2]=C1C[CH2:3][CH2:4][CH2:1]1 (rearrangement): broken C2–H5; formed C1–C4, C3–H5; ΔE -30 ± 3 kJ/mol; Ea = 317 ± 9 kJ/mol

C=C(CC=[CH2:3])/[CH:1]=[CH:2]/[Si](C)(C)C → C=C1CC=[CH:3][CH:2]([Si](C)(C)C)[CH2:1]1 (rearrangement): broken C3–H4; formed C1–H4, C2–C3; ΔE -78 ± 3 kJ/mol; Ea = 413 ± 3 kJ/mol

* * *

FC(F)(F)OC(/C=[CH:2]/OC(F)(F)F)=[CH2:1] → FC(F)(F)OC1=C[CH:2](OC(F)(F)F)[CH2:1]1 (ring closure (ring of 4)): formed C1–C2; ΔE 25 ± 4 kJ/mol; Ea = 159 ± 4 kJ/mol

FC(F)(F)O/C=C/[C:2](=[CH2:1])[O:3]C(F)(F)F → FC(F)(F)O/C=C/[C:2]#[CH:1].FC(F)(F)[OH:3] (fragmentation): broken C1–H4, C2–O3; formed O3–H4; ΔE 118 ± 4 kJ/mol; Ea = 322 ± 4 kJ/mol

C=C(OC(F)(F)F)/[CH:1]=[CH:2]/[O:3]C(F)(F)F → C=C(OC(F)(F)F)[C:1]#[CH:2].FC(F)(F)[OH:3] (fragmentation): broken C1–H4, C2–O3; formed O3–H4; ΔE 133 ± 4 kJ/mol; Ea = 349 ± 4 kJ/mol

* * *

CS(=O)(/C=C\C=[CH2:1])=[O:2] → CS1(=O)=CC=C[CH2:1][O:2]1 (ring closure (ring of 6)): formed C1–O2; ΔE 124 ± 2 kJ/mol; Ea = 143 ± 2 kJ/mol